Computed reactions and barriers (gas phase, electronic energies; reactants and products apart)

C[B:3](S)[NH2:4].N[C:1]1=CCO[S:2]1 → C[B-:3]1(S)[S:2]OCC=[C:1](N)[NH2+:4]1 (two become one): broken C1–S2; formed C1–N4, S2–B3; activation energy 44.2 ± 0.7 kcal/mol   reaction energy -3.3 ± 0.7 kcal/mol

---

CCC(C(COC)=[C:2]=S)=[CH2:1] → CCC1=C(COC)[C:2](=S)[CH2:1]1 (ring closure (ring of 4)): formed C1–C2; activation energy 32.9 ± 0.7 kcal/mol   reaction energy -1.3 ± 0.7 kcal/mol

CCC(C(CO[CH3:3])=[C:2]=S)=[CH2:1] → CC/C(=C1/CO[CH2:3][C:2]1=S)[CH3:1] (rearrangement): broken C3–H4; formed C1–H4, C2–C3; activation energy 64.4 ± 2.1 kcal/mol   reaction energy -22.8 ± 0.7 kcal/mol

CCC(C(CO[CH3:3])=[C:2]=S)=[CH2:1] → CC/C(=C1\CO[CH2:3][C:2]1=S)[CH3:1] (rearrangement): broken C3–H4; formed C1–H4, C2–C3; activation energy 69.1 ± 2.1 kcal/mol   reaction energy -22.6 ± 0.7 kcal/mol

C=[C:1](C(COC)=[C:3]=[S:4])[CH2:2]C → C=[CH:1]/C(COC)=[C:3]1\[CH:2](C)[S:4]1 (rearrangement): broken C1–C2, C2–H5; formed C1–H5, C2–C3, C2–S4; activation energy 82.8 ± 0.7 kcal/mol   reaction energy 3.9 ± 0.7 kcal/mol

---

F[C:1]1(F)[CH:2]2[CH2:3][N:4]12 → F[C:1](F)=[N:4][CH:2]=[CH2:3] (rearrangement): broken C1–C2, C3–N4; activation energy 38.6 ± 0.4 kcal/mol   reaction energy -30.7 ± 0.4 kcal/mol

F[C:1]1(F)[CH:2]2[CH2:3][N:4]12 → F[C:1](F)=[CH:2][N:4]=[CH2:3] (rearrangement): broken C1–N4, C2–C3; activation energy 44.7 ± 0.4 kcal/mol   reaction energy -18.1 ± 0.4 kcal/mol

FC1(F)[CH:1]2C[N:2]12 → FC1(F)[C-:1]2C[NH+:2]12 ([1,2] hydrogen shift): broken C1–H3; formed N2–H3; activation energy 57.3 ± 0.5 kcal/mol   reaction energy 40.2 ± 0.4 kcal/mol

FC1(F)[CH:1]2[CH2:2][N:3]12 → FC1(F)[CH2:1][CH:2]=[N:3]1 (rearrangement): broken C1–N3, C2–H4; formed C1–H4; activation energy 64.9 ± 2.0 kcal/mol   reaction energy -26.1 ± 0.4 kcal/mol

F[C:1]1([F:2])[CH:3]2C[N:4]12 → F[C:1]1=[N:4]C[CH:3]1[F:2] (rearrangement): broken C1–F2, C3–N4; formed F2–C3; activation energy 66.9 ± 0.5 kcal/mol   reaction energy -17.9 ± 0.4 kcal/mol

---

CC1=[C:1](C[N:2]=[S:3])[NH:4]1 → CC1=[N:4][C:1]12C[N:2]2[SH:3] (rearrangement): broken N4–H5; formed C1–N2, S3–H5; activation energy 6.9 ± 2.1 kcal/mol   reaction energy -23.2 ± 2.1 kcal/mol

C[C:1]1=C(C[N:2]=S)N1 → C[C:1]12[NH+]=C1C[N:2]2[S-] (ring closure (ring of 4)): formed C1–N2; activation energy 14.1 ± 2.1 kcal/mol   reaction energy 5.8 ± 2.1 kcal/mol

C([C:2]1=C([CH3:1])N1)[N:3]=[S:4] → C1[C:2]2(NC2=[CH2:1])[N:3]1[SH:4] (rearrangement): broken C1–H5; formed C2–N3, S4–H5; activation energy 25.6 ± 2.1 kcal/mol   reaction energy -14.9 ± 2.1 kcal/mol

---

CCC(C(C)=C(O)[OH:2])=[CH2:1] → CC/C(=C(\C)C(O)=[O:2])[CH3:1] ([1,5] hydrogen shift): broken O2–H3; formed C1–H3; activation energy 15.5 ± 0.4 kcal/mol   reaction energy -23.9 ± 0.4 kcal/mol

C=C(CC)C(C)=[C:1]([OH:2])[OH:3] → C=C(CC)C(C)=[C:1]=[O:3].[OH2:2] (loss of water): broken C1–O2, O3–H4; formed O2–H4; activation energy 49.3 ± 0.4 kcal/mol   reaction energy 10.5 ± 0.4 kcal/mol

---

C[NH:3][C:2]1(C=N)CC(=[CH2:1])[O:4]1 → C/[N:3]=[C:2](\C=N)CC([CH3:1])=[O:4] (rearrangement): broken C2–O4, N3–H5; formed C1–H5; activation energy 24.8 ± 0.6 kcal/mol   reaction energy -19.0 ± 0.6 kcal/mol

CN[C:2]1(C=[NH:3])CC(=[CH2:1])[O:4]1 → CN[C:2]1=C[NH:3][CH2:1]C(=[O:4])C1 ([3,3] sigmatropic shift): broken C2–O4; formed C1–N3; activation energy 30.2 ± 2.1 kcal/mol   reaction energy -23.7 ± 0.6 kcal/mol

C=[C:1]1[CH2:2][C:3](C=N)(NC)[O:4]1 → C=[C:1]=[CH2:2].CN[C:3](C=N)=[O:4] (retro-[2+2] cycloaddition): broken C1–O4, C2–C3; activation energy 43.9 ± 0.7 kcal/mol   reaction energy 6.1 ± 0.6 kcal/mol

---

C=C/C(=C(\C)[OH:1])[CH:2](C)[OH:3] → C=C/C(C(C)=[O:1])=[CH:2]\C.[OH2:3] (loss of water): broken O1–H4, C2–O3; formed O3–H4; activation energy 32.7 ± 0.4 kcal/mol   reaction energy 6.4 ± 0.4 kcal/mol

CC(O)/C(C=[CH2:1])=C(\O)[CH3:2] → CC(O)/C(=C/[CH3:1])C(O)=[CH2:2] ([1,5] hydrogen shift): broken C2–H3; formed C1–H3; activation energy 42.1 ± 0.5 kcal/mol   reaction energy 4.3 ± 0.4 kcal/mol

CC(O)/C(C=[CH2:1])=[C:2](/C)O → C[C@H](O)C1=C[CH2:1][C@@:2]1(C)O (ring closure (ring of 4)): formed C1–C2; activation energy 46.7 ± 0.4 kcal/mol   reaction energy 11.8 ± 0.4 kcal/mol

C/C(O)=C(/C(C)[OH:3])[CH:2]=[CH2:1] → C/C(O)=C1/[C@H](C)[O:3][C@@H:2]1[CH3:1] (rearrangement): broken O3–H4; formed C1–H4, C2–O3; activation energy 74.2 ± 0.4 kcal/mol   reaction energy 11.8 ± 0.4 kcal/mol

C=C/[C:1](=C(\C)O)[CH:2](C)[OH:3] → C=C/[CH:1]=C(\C)O.C[CH:2]=[O:3] (loss of acetaldehyde): broken C1–C2, O3–H4; formed C1–H4; activation energy 87.5 ± 2.1 kcal/mol   reaction energy 15.8 ± 0.4 kcal/mol

C=C/C(C(C)O)=[C:1](\[CH3:2])[OH:3] → C=CC(C(C)O)=[C:1]=[O:3].[CH4:2] (loss of methane): broken C1–C2, O3–H4; formed C2–H4; activation energy 94.8 ± 0.4 kcal/mol   reaction energy 17.8 ± 0.4 kcal/mol

---

C#CC1=C(SC)[CH2:1][CH2:2]1 → C#CC(C(SC)=[CH2:1])=[CH2:2] (ring opening): broken C1–C2; activation energy 37.5 ± 0.6 kcal/mol   reaction energy -2.1 ± 0.6 kcal/mol

CSC1=C(C#[CH:1])C[CH2:2]1 → CSC1=[CH:2]CC1=C=[CH2:1] ([1,5] hydrogen shift): broken C2–H3; formed C1–H3; activation energy 80.4 ± 0.6 kcal/mol   reaction energy 3.8 ± 0.6 kcal/mol

CSC1=[C:2](C#[CH:1])[CH2:3]C1 → CSC1=[C:2]=C=[CH:1][CH2:3]C1 ([1,3] shift of a group): broken C2–C3; formed C1–C3; activation energy 92.8 ± 0.6 kcal/mol   reaction energy 26.4 ± 0.6 kcal/mol